Computed reactions, easiest found (gas phase, electronic energies; reactants and products apart; closed-shell steps only)

# CC(C)=C1OO1
→ CC1(C)OC1=O: reaction energy -76 ± 1 kcal/mol; activation energy 5 ± 2 kcal/mol

---

# CC1(O)NN=C=C1CO
→ C[C@@]1(O)N[C@@]1(C#N)CO: reaction energy -69 ± 2 kcal/mol; activation energy 16 ± 2 kcal/mol
→ C/C(O)=C(/[C]N=N)CO: reaction energy -32 ± 2 kcal/mol; activation energy 18 ± 2 kcal/mol
→ CC1(O)[NH+]=NC=C1C[O-]: reaction energy -8 ± 2 kcal/mol; activation energy 19 ± 2 kcal/mol
→ CC(=O)NNC#CCO: reaction energy -38 ± 2 kcal/mol; activation energy 40 ± 2 kcal/mol

---

# CC/C(=C/C(C)O)OC
→ CCC(=O)[C@@H](C)[C@@H](C)O: reaction energy -27 ± 1 kcal/mol; activation energy 76 ± 1 kcal/mol
→ CC[C@@H](OC)[C@H]1O[C@@H]1C: reaction energy 12 ± 1 kcal/mol; activation energy 79 ± 1 kcal/mol
→ C/C=C/C(=O)CC.CO: reaction energy 1 ± 1 kcal/mol; activation energy 82 ± 1 kcal/mol

---

# FC(S)/C=C1\CCNC1
→ F.S=C/C=C1\CCNC1: reaction energy 7 ± 1 kcal/mol; activation energy 43 ± 1 kcal/mol
→ F.S/C=C/C1=CCNC1: reaction energy 7 ± 1 kcal/mol; activation energy 49 ± 1 kcal/mol
→ F/C=C/C1=CCNC1.S: reaction energy 17 ± 1 kcal/mol; activation energy 50 ± 1 kcal/mol
→ F/C=C\C1=CCNC1.S: reaction energy 17 ± 1 kcal/mol; activation energy 53 ± 1 kcal/mol
→ F[C@@H]1S[C@@H]1[C@@H]1CCNC1: reaction energy -1 ± 1 kcal/mol; activation energy 56 ± 1 kcal/mol
→ C=NCC(=C)CC(F)S: reaction energy 12 ± 1 kcal/mol; activation energy 71 ± 1 kcal/mol

---

# C=C(CCl)/N=C\C
→ C=C/N=C(\C)CCl: reaction energy -1 ± 1 kcal/mol; activation energy 41 ± 1 kcal/mol
→ CC1CC(CCl)=N1: reaction energy 3 ± 1 kcal/mol; activation energy 43 ± 1 kcal/mol

---

# CONC(C)(O)Br
→ Br.CO/N=C(/C)O: reaction energy 2 ± 1 kcal/mol; activation energy 14 ± 1 kcal/mol
→ Br.CONC(C)=O: reaction energy 3 ± 1 kcal/mol; activation energy 14 ± 1 kcal/mol
→ COC(C)(O)NBr: reaction energy -15 ± 1 kcal/mol; activation energy 42 ± 1 kcal/mol

---

# C=C1CPSS1.OC#CC(F)=S
→ CC1(C(=C=O)C(F)=S)CPSS1: reaction energy -62 ± 1 kcal/mol; activation energy 9 ± 1 kcal/mol
→ OC1=C=C(F)SCC12CPSS2: reaction energy -31 ± 1 kcal/mol; activation energy 17 ± 1 kcal/mol
→ C=C1CP(SC(F)=C=CO)SS1: reaction energy -36 ± 1 kcal/mol; activation energy 22 ± 1 kcal/mol
→ C=C1CP(C(O)=C=C(F)S)SS1: reaction energy -29 ± 1 kcal/mol; activation energy 31 ± 1 kcal/mol

---

# CCC(=O)SC1SNN(C)S1
→ C/N=[NH+]\[S-].CCC(=O)SC=S: reaction energy 20 ± 1 kcal/mol; activation energy 24 ± 1 kcal/mol